Computed reactions and their energies (gas phase, no zero-point energy; products apart; machine-learned potential, ±0.6 kcal/mol)

From FC1(F)OCC2=C1CC=N2

| product | reaction energy (kcal/mol) |
|---|---|
| FC1(F)OCC2=NCC=C21 | +0.6 |
| FC1(F)OCC2=NC=CC21 | +2.6 |
| F.Fc1occ2c1CC=N2 | +17.1 |
| FC1=C2CC=NC2(F)CO1 | +12.4 |

From CC(=O)N=C=C(Cl)N=O

| product | reaction energy (kcal/mol) |
|---|---|
| CC(=O)/N=C1\ON=C1Cl | -14.4 |
| CC(=O)O/N=C(/Cl)C#N | -36.0 |
| C=C=O.N#C/C(Cl)=N\O | -3.4 |
| C=C=O.N#CC(Cl)N=O | +14.9 |
| CC1=N[C]C(Cl)(N=O)O1 | +44.7 |